Calculated relative energies of isomers, kJ/mol (gas phase, no zero-point energy; best shapes found; from a machine-learned potential, ±4 kJ/mol)

isomer,energy
N#CC(=O)CC(=O)CCc1ccccc1,0
N#C/C(O)=C\C(=O)CCc1ccccc1,16
N#C[C@]1(O)[C@H]2C=C[C@@H]3C=C2CCC(=O)[C@@H]31,194